Calculated relative energies of isomers, kcal/mol (gas phase, electronic energies; best shapes found; machine-learned potential, ±0.6 kcal/mol)

CC(=O)/C=C/CNC=O  0.0
CC(=O)[C@@H]1OC=N[C@H]1C  0.9
C=CC(OC=N)C(C)=O  18.2
C=C1OCCC1OC=N  19.8
C=C[C@@H]1O[C@@H](N)OC1=C  24.1